Lowest calculated barriers found (gas phase, no zero-point energy; relative to separate molecules; products apart, ions in contact)

# CCC(=N)P.CP(N)C#CN
- CCC(N)(P)C(=C=N)P(C)N: barrier 70 ± 3 kJ/mol   ΔE = -113 ± 3 kJ/mol  (addition)
- CCC=N.CP(C#CN)NP: barrier 274 ± 3 kJ/mol   ΔE = -8 ± 3 kJ/mol


# C/C=C(\C)C=C=CO
- C/C=C(C)/C=C\C=O: barrier 198 ± 1 kJ/mol   ΔE = -100 ± 1 kJ/mol  ([1,3] hydrogen shift)
- C/C=C(C)/C=C/C=O: barrier 257 ± 2 kJ/mol   ΔE = -124 ± 1 kJ/mol  ([1,3] hydrogen shift)
- C=CC1(C)C=C1CO: barrier 283 ± 1 kJ/mol   ΔE = +87 ± 1 kJ/mol


# CNC#CC(C)SN
- CC=C=C(NC)SN: barrier 149 ± 3 kJ/mol   ΔE = -24 ± 2 kJ/mol  ([1,3] shift of a group)
- CC=C=C=NC.NS: barrier 244 ± 3 kJ/mol   ΔE = +99 ± 3 kJ/mol


# C[C@@]1(/N=N/C(=S)Cl)C[C@H]1O
- CC1=NN(C(=S)Cl)C(O)C1: barrier 85 ± 3 kJ/mol   ΔE = -205 ± 3 kJ/mol  ([1,3] shift of a group)
- CC(/C=C/O)=N/NC(=S)Cl: barrier 107 ± 3 kJ/mol   ΔE = -117 ± 3 kJ/mol
- CC1=NN=C(Cl)SCC1O: barrier 163 ± 9 kJ/mol   ΔE = -112 ± 3 kJ/mol  ([1,5] shift of a group)


# ClCC#CC1CNCO1
- O=CNCC=C=CCCl: barrier 190 ± 3 kJ/mol   ΔE = -90 ± 3 kJ/mol
- C=C=C(Cl)C1CNCO1: barrier 225 ± 3 kJ/mol   ΔE = -11 ± 3 kJ/mol  ([1,3] shift of a group)
- C=NCC(O)C#CCCl: barrier 238 ± 3 kJ/mol   ΔE = +27 ± 3 kJ/mol
- ClCC1=C=CCNCO1: barrier 241 ± 3 kJ/mol   ΔE = +31 ± 3 kJ/mol  ([1,3] shift of a group)
- C=C=C=C1CNCO1.Cl: barrier 241 ± 3 kJ/mol   ΔE = +75 ± 3 kJ/mol  (loss of hydrogen chloride)
- C=NCOC=C=CCCl: barrier 271 ± 3 kJ/mol   ΔE = +53 ± 3 kJ/mol


# NC1=NC1Cl.NNC(O)S
- N[NH+](C(O)S)C1(N)C=N1.[Cl-]: barrier 73 ± 3 kJ/mol   ΔE = -5 ± 3 kJ/mol